Lowest calculated barriers found (gas phase, no zero-point energy; products apart; machine-learned potential)

{
  "reactant": "C=C=CC1(C(N)O)CNC1",
  "reactions_kj_mol": [
    {
      "product": "C=C/C=C(\\CN=C)C(N)O",
      "barrier": 207,
      "reaction_energy": -94,
      "error": 9
    },
    {
      "product": "C=C=CC1(C=N)CNC1.O",
      "barrier": 232,
      "reaction_energy": 56,
      "error": 3,
      "type": "loss of water"
    },
    {
      "product": "C=C=CC1CNC1.NC=O",
      "barrier": 333,
      "reaction_energy": 8,
      "error": 3
    },
    {
      "product": "C#C[C@@]1([C@@H](N)O)CN[C@H]1C",
      "barrier": 419,
      "reaction_energy": -13,
      "error": 3
    }
  ]
}

{
  "reactant": "C=CC(Br)(C#N)OCC",
  "reactions_kj_mol": [
    {
      "product": "C/C=C(/Br)C#N.CC=O",
      "barrier": 212,
      "reaction_energy": 8,
      "error": 3,
      "type": "loss of acetaldehyde"
    },
    {
      "product": "C=CC(=O)C#N.CCBr",
      "barrier": 264,
      "reaction_energy": 9,
      "error": 3
    },
    {
      "product": "C=C[C@@]1(Br)[C]N[C@@H](C)O1",
      "barrier": 328,
      "reaction_energy": 97,
      "error": 3
    },
    {
      "product": "C=CC1(Br)C=N1.CC=O",
      "barrier": 350,
      "reaction_energy": 183,
      "error": 3,
      "type": "loss of acetaldehyde"
    },
    {
      "product": "C#C.CCOC(Br)=C=N",
      "barrier": 362,
      "reaction_energy": 295,
      "error": 3,
      "type": "loss of acetylene"
    },
    {
      "product": "C=CC1(Br)OCCC1=N",
      "barrier": 378,
      "reaction_energy": -30,
      "error": 3
    }
  ]
}

{
  "reactant": "C[C@@]12OC[C@@H]1O2",
  "reactions_kj_mol": [
    {
      "product": "CC1OCC1=O",
      "barrier": 137,
      "reaction_energy": -100,
      "error": 1
    },
    {
      "product": "C=COC(C)=O",
      "barrier": 157,
      "reaction_energy": -190,
      "error": 1
    },
    {
      "product": "C=C1OCC1O",
      "barrier": 185,
      "reaction_energy": -50,
      "error": 1
    },
    {
      "product": "CC(=O)C1CO1",
      "barrier": 195,
      "reaction_energy": -92,
      "error": 1
    },
    {
      "product": "CC(=O)CC=O",
      "barrier": 201,
      "reaction_energy": -183,
      "error": 1
    }
  ]
}